Calculated reaction path (gas phase, electronic energies; from a machine-learned potential, ±0.8 kcal/mol)

CC(=O)CCC(=O)SCC(C)=O → CC(=O)CSC1=CCC(C)(O)O1

24
reactant, positions in Å
C -2.004 0.602 0.096
C -0.701 0.321 -0.616
O 0.296 -0.074 -0.053
S -0.744 0.605 -2.360
C 0.966 0.177 -2.686
C -1.897 0.239 1.563
C -0.929 1.150 2.298
C -0.251 0.570 3.507
O -0.736 2.287 1.929
C 1.299 -1.282 -2.382
C 2.717 -1.529 -1.948
O 0.486 -2.163 -2.510
H -2.797 0.043 -0.402
H -2.225 1.663 -0.019
H 1.619 0.842 -2.125
H 1.129 0.348 -3.751
H -2.869 0.352 2.049
H -1.592 -0.799 1.688
H 0.257 1.351 4.063
H 0.474 -0.172 3.168
H -0.971 0.055 4.143
H 2.851 -1.089 -0.959
H 3.417 -1.040 -2.625
H 2.912 -2.596 -1.909

24
transition state, 47.5 kcal/mol above the reactant
C -2.218 0.499 -0.018
C -0.934 0.361 -0.576
O 0.057 0.165 0.176
S -0.712 0.589 -2.318
C 1.047 0.270 -2.389
C -2.139 -0.058 1.385
C -1.073 0.808 1.994
C -0.178 0.407 3.095
O -1.158 2.029 1.668
C 1.439 -1.177 -2.112
C 2.908 -1.383 -1.852
O 0.647 -2.085 -2.118
H -3.113 0.453 -0.617
H -1.771 1.887 0.756
H 1.573 0.925 -1.697
H 1.368 0.523 -3.401
H -3.063 0.102 1.948
H -1.849 -1.107 1.451
H 0.659 1.093 3.174
H 0.168 -0.609 2.932
H -0.752 0.435 4.024
H 3.174 -0.897 -0.913
H 3.504 -0.921 -2.640
H 3.127 -2.445 -1.794

24
product, +17.6 kcal/mol relative to the reactant
C -2.327 0.039 -0.217
C -1.168 0.467 -0.721
O -0.191 0.704 0.211
S -0.749 0.812 -2.378
C 1.004 0.423 -2.295
C -2.164 -0.080 1.270
C -0.830 0.650 1.516
C 0.115 -0.015 2.478
O -1.024 1.960 1.962
C 1.332 -0.978 -1.800
C 2.771 -1.182 -1.404
O 0.506 -1.854 -1.722
H -3.188 -0.250 -0.793
H -1.631 2.395 1.356
H 1.527 1.155 -1.680
H 1.380 0.522 -3.316
H -2.951 0.394 1.856
H -2.098 -1.126 1.578
H 1.024 0.577 2.557
H 0.358 -1.015 2.128
H -0.352 -0.077 3.459
H 2.947 -0.666 -0.460
H 3.445 -0.749 -2.142
H 2.971 -2.241 -1.282

Bond lengths, start to saddle to product (Å; atoms in order): C1–H14 1.09, 1.65, 2.92; O3–C7 2.92, 2.23, 1.45; O9–H14 2.53, 1.11, 0.96


COC(C)(CP(C)N)C(=O)O → COC1(C)CP(C)NC1=O.O (loss of water)

25
reactant, positions in Å
C -1.090 -0.374 2.811
O -1.071 -0.268 1.399
C 0.169 -0.475 0.768
C 0.833 -1.785 1.200
C -0.138 -0.525 -0.730
P -1.006 0.950 -1.423
C -1.151 0.289 -3.134
N 0.322 2.010 -1.546
C 1.119 0.689 1.069
O 0.868 1.652 1.739
O 2.331 0.487 0.505
H -0.350 0.278 3.274
H -2.082 -0.056 3.119
H -0.933 -1.404 3.138
H 0.113 -2.594 1.083
H 1.161 -1.752 2.238
H 1.701 -1.984 0.578
H 0.788 -0.698 -1.284
H -0.792 -1.386 -0.889
H -1.874 -0.526 -3.158
H -0.194 -0.077 -3.514
H -1.511 1.081 -3.789
H 0.089 2.988 -1.516
H 1.036 1.818 -2.234
H 2.847 1.277 0.708

25
transition state, 40.2 kcal/mol above the reactant
C -1.249 0.132 2.721
O -1.327 -0.154 1.331
C -0.104 -0.495 0.671
C 0.726 -1.522 1.406
C -0.552 -0.945 -0.709
P -1.153 0.580 -1.572
C -0.332 0.354 -3.193
N 0.115 1.547 -0.760
C 0.647 0.830 0.512
O 1.121 1.506 1.387
O 2.021 0.265 -0.806
H -0.517 0.910 2.932
H -2.239 0.474 3.006
H -1.003 -0.763 3.293
H 0.122 -2.404 1.615
H 1.107 -1.116 2.341
H 1.573 -1.797 0.783
H 0.291 -1.371 -1.249
H -1.358 -1.668 -0.613
H -0.856 -0.450 -3.713
H 0.717 0.086 -3.074
H -0.429 1.257 -3.794
H -0.117 2.508 -0.539
H 1.132 1.323 -1.186
H 2.842 0.532 -0.384

25
product, -4.2 kcal/mol relative to the reactant
C -1.385 0.135 2.806
O -1.504 -0.261 1.447
C -0.281 -0.446 0.733
C 0.670 -1.406 1.413
C -0.714 -0.894 -0.655
P -1.275 0.641 -1.533
C -0.376 0.434 -3.116
N -0.097 1.532 -0.599
C 0.341 0.953 0.565
O 1.071 1.492 1.372
O 2.607 0.012 -1.393
H -0.765 1.024 2.917
H -2.396 0.353 3.139
H -0.975 -0.668 3.419
H 0.168 -2.355 1.594
H 1.027 -0.995 2.356
H 1.533 -1.573 0.771
H 0.138 -1.316 -1.189
H -1.508 -1.632 -0.575
H -0.921 -0.302 -3.710
H 0.651 0.099 -2.974
H -0.387 1.373 -3.671
H -0.004 2.536 -0.649
H 2.135 0.816 -1.158
H 3.429 0.066 -0.901

Changing bonds at start, saddle and product (Å; atoms numbered as listed): N8–H24 1.01, 1.12, 2.41; C9–O11 1.35, 1.99, 3.14; N8–C9 3.04, 1.55, 1.37; O11–H24 3.31, 1.43, 0.96


C=CB(C)C1CN1 → C[B-]1=CC[NH+]2CC12 (ring closure (ring of 5))

17
reactant, positions in Å
C -1.247 0.972 1.693
C -1.418 0.740 0.381
B -0.312 0.274 -0.604
C -0.591 0.299 -2.150
C 1.081 -0.268 -0.168
C 1.128 -1.434 0.783
N 1.590 -0.130 1.226
H -0.284 0.826 2.162
H -2.063 1.322 2.314
H -2.410 0.921 -0.025
H -1.648 0.323 -2.411
H -0.109 -0.520 -2.684
H -0.145 1.219 -2.545
H 1.853 -0.323 -0.930
H 0.207 -1.766 1.242
H 1.859 -2.207 0.587
H 2.602 -0.110 1.191

17
transition state, 31.5 kcal/mol above the reactant
C -0.492 1.008 1.603
C -1.174 0.841 0.381
B -0.344 0.388 -0.763
C -0.711 0.181 -2.278
C 1.021 -0.208 -0.168
C 0.808 -1.437 0.647
N 1.008 -0.161 1.328
H 0.243 1.797 1.720
H -0.982 0.763 2.543
H -2.238 0.637 0.434
H -1.782 0.261 -2.460
H -0.361 -0.773 -2.679
H -0.231 0.961 -2.879
H 2.010 -0.108 -0.600
H -0.205 -1.813 0.726
H 1.605 -2.156 0.754
H 1.918 -0.043 1.753

17
product, +15.2 kcal/mol relative to the reactant
C -0.351 0.696 1.622
C -1.133 0.755 0.348
B -0.397 0.299 -0.815
C -0.763 0.200 -2.353
C 1.006 -0.249 -0.245
C 0.901 -1.380 0.714
N 0.917 -0.004 1.245
H -0.037 1.665 2.028
H -0.805 0.127 2.440
H -2.152 1.115 0.417
H -1.766 0.579 -2.552
H -0.723 -0.828 -2.724
H -0.070 0.775 -2.973
H 1.999 -0.057 -0.636
H -0.063 -1.860 0.810
H 1.771 -1.953 1.004
H 1.758 0.258 1.736

Changing bonds at start, saddle and product (Å; atoms numbered as listed): C1–N7 3.08, 1.92, 1.50